Easiest reactions found, calculated (electronic energies, gas phase; relative to separate molecules; products apart, ions in contact; closed-shell steps only; from a machine-learned potential)

{"reactant": "CC(C)=CNC(N)(N)Cl", "reactions_kcal_mol": [{"product": "CC(C)=CNC(N)=[NH2+].[Cl-]", "reaction_energy": -20, "barrier": 7, "error": 1, "type": "dissociation"}, {"product": "CC(C)C=N.N=C(N)Cl", "reaction_energy": 10, "barrier": 53, "error": 1}, {"product": "CC(C)=CNC(=N)N.Cl", "reaction_energy": 3, "barrier": 56, "error": 1, "type": "loss of hydrogen chloride"}, {"product": "C=C(C)/C=N/C(N)(N)Cl.[H][H]", "reaction_energy": 30, "barrier": 68, "error": 1, "type": "loss of hydrogen"}]}
{"reactant": "CCPCCN.NSC#CCF", "reactions_kcal_mol": [{"product": "NCCPCC/C(=C/SN)CF", "reaction_energy": -39, "barrier": 66, "error": 2, "type": "addition"}]}